Computed reactions, easiest found (gas phase, electronic energies; reactants and products apart; ±0.6 kcal/mol)

Reactant: C#[N+][O-].COOCCO
Product: COOCCO/C=N\O
Barrier: 26.1 kcal/mol
Reaction energy: -26.6 kcal/mol

Reactant: C#[N+][O-].COOCCO
Product: C#N.COOCC[OH+][O-]
Barrier: 66.3 kcal/mol
Reaction energy: +54.6 kcal/mol